Calculated reaction energies (gas phase, electronic energies; products apart; ±2 kJ/mol)

Reactions of CC1=C(C)C(C)CSC1
* C=C(C)/C(C)=C/C.C=S, energy change +181 kJ/mol
* C=C(C)/C(C)=C(/C)CS, energy change +77 kJ/mol
Reactions of CC12O[S+]1[C-]2C(Br)Br
* CC(=O)/C(=C\Br)SBr, energy change -113 kJ/mol
* CC(=O)C(=S)C(Br)Br, energy change -104 kJ/mol
* CC(=O)/C(=C/Br)SBr, energy change -119 kJ/mol
* C=C(O)C(=S)C(Br)Br, energy change -78 kJ/mol